Computed reactions, easiest found (gas phase, electronic energies; products apart; closed-shell steps only; machine-learned potential, ±0.6 kcal/mol)

Reactions of NC1NN=CCC1=S
* N[C@@H]1N2N=CC[C@]12S, reaction energy 18.2 kcal/mol; activation energy 51.8 kcal/mol
* N=CC(=S)CCN=N, reaction energy 19.1 kcal/mol; activation energy 52.0 kcal/mol
* N.S=C1C=NN=CC1, reaction energy 18.9 kcal/mol; activation energy 57.6 kcal/mol  (loss of ammonia)
* N=CC(=S)C/C=N\N, reaction energy 14.0 kcal/mol; activation energy 58.8 kcal/mol
* C=CN=N.NC=C=S, reaction energy 54.6 kcal/mol; activation energy 70.9 kcal/mol  (retro-[4+2] cycloaddition)